Computed reactant, transition state and product (electronic energies, gas phase; ±3 kJ/mol)

NC(=O)C1=COC1N → N/C=C(/C=O)C(N)=O (ring opening)

Start (Å)
N -0.55 0.34 -2.40
C -0.86 -0.20 -1.18
O -1.95 -0.70 -0.95
C 0.18 -0.10 -0.16
C 1.48 0.20 -0.06
O 1.70 -0.06 1.25
C 0.21 -0.50 1.30
N -0.60 0.16 2.20
H 0.40 0.53 -2.63
H -1.18 0.11 -3.15
H 2.29 0.53 -0.70
H 0.24 -1.57 1.49
H -0.63 1.16 2.07
H -0.43 -0.08 3.16

Saddle point (Å), 9 kJ/mol above the start
N -0.44 0.34 -2.37
C -0.80 -0.02 -1.09
O -1.97 -0.18 -0.77
C 0.28 -0.11 -0.13
C 1.57 0.30 -0.02
O 1.92 0.14 1.22
C 0.20 -0.56 1.28
N -0.67 -0.04 2.13
H 0.49 0.13 -2.68
H -1.18 0.25 -3.05
H 2.28 0.69 -0.76
H 0.57 -1.54 1.54
H -1.17 0.80 1.87
H -0.78 -0.39 3.06

Product (Å), -145 kJ/mol from the start
N -0.22 0.75 -2.07
C -0.63 0.34 -0.83
O -1.83 0.32 -0.56
C 0.39 -0.04 0.14
C 1.83 0.06 -0.10
O 2.69 -0.27 0.69
C 0.02 -0.50 1.38
N -1.23 -0.63 1.82
H 0.70 0.55 -2.41
H -0.96 0.87 -2.75
H 2.13 0.49 -1.07
H 0.81 -0.77 2.07
H -1.97 -0.36 1.19
H -1.41 -0.98 2.74

Bond lengths, start to saddle to product (Å; atoms in order): O6–C7 1.56, 1.86, 2.78


C=COC1(C(=S)Cl)CC1 → O=CCSC(Cl)=C1CC1 ([3,3] sigmatropic shift)

Start (Å)
C 2.39 -1.65 0.24
C 1.18 -1.13 0.36
O 0.93 0.18 0.05
C -0.41 0.54 0.05
C -1.05 0.81 1.36
S -2.62 1.11 1.58
Cl 0.06 0.81 2.69
C -0.81 1.41 -1.11
C -1.25 -0.01 -1.08
H 2.55 -2.68 0.51
H 3.23 -1.06 -0.10
H 0.32 -1.69 0.70
H 0.00 1.67 -1.77
H -1.55 2.17 -0.91
H -0.74 -0.71 -1.72
H -2.29 -0.22 -0.86

Saddle point (Å), 122 kJ/mol above the start
C 0.93 -1.86 1.35
C 0.77 -1.61 -0.01
O 1.04 -0.45 -0.50
C -0.27 0.70 -0.22
C -0.42 0.66 1.17
S -0.93 -0.76 1.84
Cl 0.63 1.73 2.08
C -0.16 1.74 -1.24
C -1.19 0.63 -1.36
H 0.75 -2.85 1.73
H 1.61 -1.23 1.91
H 0.21 -2.32 -0.63
H 0.69 1.70 -1.90
H -0.49 2.73 -0.96
H -1.01 -0.13 -2.11
H -2.23 0.86 -1.17

Product (Å), -5 kJ/mol from the start
C 0.88 -1.86 1.41
C 1.05 -2.02 -0.07
O 1.85 -1.40 -0.73
C -0.59 1.08 -0.13
C -0.17 0.61 1.03
S -0.68 -0.95 1.66
Cl 0.92 1.54 2.02
C -0.58 2.16 -1.11
C -1.35 0.85 -1.35
H 0.74 -2.82 1.90
H 1.71 -1.32 1.85
H 0.34 -2.72 -0.55
H 0.34 2.31 -1.67
H -1.15 3.05 -0.90
H -0.94 0.15 -2.07
H -2.43 0.89 -1.30

Bond lengths, start to saddle to product (Å; atoms in order): O3–C4 1.39, 1.76, 3.54; C1–S6 5.88, 2.22, 1.82


C=CC[C@@]1(N)CC[C@H](C)O1 → C=CCC(=N)CCC(C)O

Start (Å)
C -0.02 3.10 0.51
C 0.19 2.07 1.33
C 1.28 1.06 1.15
C 0.82 -0.24 0.49
N 1.96 -1.13 0.45
C -0.37 -0.94 1.15
C -1.09 -1.57 -0.03
C -0.92 -0.50 -1.10
C -0.96 -1.00 -2.52
O 0.37 0.08 -0.84
H 0.61 3.25 -0.36
H -0.82 3.81 0.68
H -0.46 1.95 2.19
H 1.72 0.81 2.11
H 2.06 1.48 0.52
H 1.70 -1.99 -0.02
H 2.70 -0.71 -0.10
H -0.03 -1.65 1.91
H -1.02 -0.20 1.62
H -0.59 -2.49 -0.35
H -2.13 -1.80 0.17
H -1.68 0.28 -0.95
H -0.78 -0.18 -3.22
H -1.93 -1.43 -2.75
H -0.19 -1.75 -2.67

Saddle point (Å), 227 kJ/mol above the start
C -0.03 3.03 0.62
C 0.18 2.05 1.50
C 1.29 1.05 1.37
C 0.91 -0.29 0.80
N 1.95 -1.05 0.36
C -0.41 -0.92 1.15
C -0.95 -1.54 -0.14
C -0.76 -0.46 -1.21
C -0.78 -1.01 -2.63
O 0.48 0.19 -0.94
H 0.60 3.14 -0.25
H -0.85 3.72 0.74
H -0.48 1.96 2.35
H 1.72 0.84 2.36
H 2.10 1.44 0.76
H 1.66 -2.03 0.32
H 1.45 -0.55 -0.77
H -0.26 -1.67 1.93
H -1.11 -0.17 1.53
H -0.38 -2.43 -0.40
H -1.99 -1.83 -0.05
H -1.54 0.29 -1.09
H -0.63 -0.21 -3.35
H -1.74 -1.49 -2.83
H 0.01 -1.75 -2.76

Product (Å), 44 kJ/mol from the start
C -0.65 2.66 2.48
C 0.27 1.70 2.56
C 1.08 1.22 1.39
C 0.76 -0.22 1.07
N 1.66 -1.11 1.25
C -0.64 -0.52 0.58
C -0.68 -1.31 -0.73
C -0.34 -0.46 -1.94
C -0.28 -1.29 -3.21
O 0.86 0.28 -1.75
H -0.86 3.17 1.55
H -1.21 2.97 3.35
H 0.46 1.22 3.51
H 2.15 1.27 1.61
H 0.87 1.83 0.51
H 1.30 -2.03 1.02
H 1.57 -0.34 -1.56
H -1.16 -1.08 1.37
H -1.19 0.42 0.46
H 0.00 -2.16 -0.67
H -1.68 -1.72 -0.87
H -1.10 0.31 -2.05
H -0.06 -0.66 -4.07
H -1.22 -1.80 -3.39
H 0.50 -2.05 -3.13

Changing bonds at start, saddle and product (Å; atoms numbered as listed): C4–O10 1.44, 1.86, 2.86; N5–H17 1.01, 1.33, 2.91; O10–H17 2.57, 1.24, 0.96